Loss of acetaldehyde, calculated (electronic energies, gas phase; products apart; closed-shell steps only; from a machine-learned potential)

(reaction energy; kcal/mol)
C=COC(O)(Cl)OCC → CC=O.CCOC(=O)Cl: -11.3 ± 0.6
C=C=C(COCC)N(C)C → C=CC(=C)N(C)C.CC=O: -10.8 ± 0.7
C=NC(=C=S)OCC → C=NC#CS.CC=O: +18.6 ± 0.6
C=C(C)C(S)OCC → CC(C)=CS.CC=O: +3.7 ± 0.6
CC(F)OC(=O)N=C=O → CC=O.O=C=NC(=O)F: +19.1 ± 0.6
CCOC(C#N)CC → CC=O.CCC=C=N: +30.2 ± 0.6
CCOC(=C=O)CCN → CC=O.NCCC#CO: +24.6 ± 0.7
C/C(=C/C(C)O)C1=CC1 → C=C(C)C1=CC1.CC=O: +14.3 ± 0.4
CO/C(CO)=N/CC(C)=O → C=N/C(=C\O)OC.CC=O: +33.5 ± 0.7
C[C@@H](O)[C@H]1CCCPC1 → C1CCPCC1.CC=O: +14.1 ± 0.6
C=CCC/N=C(\CCC(C)=O)OC → C=CCC/N=C(\C=C)OC.CC=O: +30.3 ± 0.9
COC(C)OCC=O → CC=O.COC(C)=O: -17.7 ± 0.3